Calculated reactions (gas phase, no zero-point energy; products apart; closed-shell steps only; machine-learned potential)

reactant: CCC[C@H](N)[C@@:1]1(O)N(C)[O:2]1
product: CCCC(N)/[C:1](O)=[N+](\C)[O-:2]
bonds: broken C1–O2
reaction energy: -9.2 ± 0.7 kcal/mol
barrier: 38.0 ± 0.7 kcal/mol

reactant: CCC[C@H](N)[C@@:1]1([OH:2])N(C)[O:3]1
product: CCCC(N)[C:1](N(C)[OH:3])=[O:2]
bonds: broken C1–O3, O2–H4; formed O3–H4
reaction energy: -19.8 ± 0.7 kcal/mol
barrier: 43.3 ± 0.7 kcal/mol

reactant: CCC[C@H](N)[C@]1(O)[O:1][N:2]1[CH3:3]
product: CCCC(N)C(O)([OH:1])[N:2]=[CH2:3]
bonds: broken O1–N2, C3–H4; formed O1–H4
reaction energy: -40.5 ± 0.7 kcal/mol
barrier: 50.1 ± 0.7 kcal/mol

reactant: CO[C:1](C=[O:2])(OC)[O:3][NH2:4]
product: CO[C:1](=C[OH:2])OC.[O:3]=[NH:4]
bonds: broken C1–O3, N4–H5; formed O2–H5
reaction energy: 42.4 ± 0.6 kcal/mol
barrier: 49.4 ± 0.7 kcal/mol

reactant: COC(OC)(O[NH2:3])[CH:1]=[O:2]
product: COC1(OC)O[NH:3][CH:1]1[OH:2]
bonds: broken N3–H4; formed C1–N3, O2–H4
reaction energy: 2.3 ± 0.6 kcal/mol
barrier: 49.7 ± 0.7 kcal/mol

reactant: CO[C:1](OC)([CH:2]=O)[O:3][NH2:4]
product: CO[C:1](OC)=[O:3].[NH3:4].[O+]#[C-:2]
bonds: broken C1–C2, C2–H5, O3–N4; formed N4–H5
reaction energy: -58.6 ± 0.6 kcal/mol
barrier: 52.3 ± 2.1 kcal/mol

reactant: CO[C:3](C=[O:4])(ON)[O:2][CH3:1]
product: CO/[C:3](=C/[OH:4])ON.[CH2:1]=[O:2]
bonds: broken C1–H5, O2–C3; formed O4–H5
reaction energy: 28.1 ± 0.6 kcal/mol
barrier: 62.7 ± 0.6 kcal/mol

reactant: CO[C:3](C=O)([O:2][CH3:1])[O:4]N
product: CO[C:3](C=O)=[O:2].N[O:4][CH3:1]
bonds: broken C1–O2, C3–O4; formed C1–O4
reaction energy: 0.0 ± 0.6 kcal/mol
barrier: 65.3 ± 0.6 kcal/mol

reactant: O=C1[C@H:1]2C=N[C@@H:2]12
product: O=C1[CH:1]=CN=[CH:2]1
bonds: broken C1–C2
reaction energy: -50.4 ± 0.5 kcal/mol
barrier: 9.4 ± 2.0 kcal/mol

reactant: O=[C:1]1[C@H:2]2C=N[C@@H:3]12
product: C1=[CH:2][CH:3]=N1.[O+]#[C-:1]
bonds: broken C1–C2, C1–C3
reaction energy: 9.3 ± 0.4 kcal/mol
barrier: 28.4 ± 0.5 kcal/mol

reactant: O=[C:1]1[C@H:2]2C=N[C@@H:3]12
product: O=[C:1]=[C:2]1C=N[CH2:3]1
bonds: broken C1–C3, C2–H4; formed C3–H4
reaction energy: -25.3 ± 0.5 kcal/mol
barrier: 48.2 ± 0.5 kcal/mol